Calculated relative energies of isomers, kcal/mol (gas phase, no zero-point energy; best shapes found; from a machine-learned potential, ±0.6 kcal/mol)

C[C@@]1(F)CCO[C@]1(C)F < CC1(C)OCCC1(F)F < CC(C)C(F)(F)CC=O < C=CC(F)(F)C(C)(C)O < CC1(C)OC[C@H](F)[C@@H]1F < C=C(C)C(F)(F)CCO
0.0, 3.1, 3.2, 11.7, 14.1, 15.0

---

N=CN(N)CCO < NN1CNC(O)C1 < NCN(N)CC=O < NN1CCONC1 < C=NOCCNN < NN1CC[NH+]([O-])C1 < [NH3+]N1[CH-]NOCC1
0.0, 0.6, 7.2, 37.5, 45.2, 51.9, 111.5

---

CC(O)ON=O < CC(O)[N+](=O)[O-] < C/C(O)=[N+](/[O-])O
0.0, 0.8, 10.2

---

OCCC(O)c1cccs1 < O[C@H]1CCO[C@]12CC=CS2 < O[C@H]1CCO[C@@]12CC=CS2 < O[C@H]1CCO[C@H]2C=CS[C@H]12 < OC[C@H]1[C@@H](O)[C@@]12C=CCS2
0.0, 8.3, 8.9, 11.5, 31.3